Calculated reaction energies (electronic energies, gas phase; products apart; closed-shell steps only; ±2 kJ/mol)

CCC[C:4]#C[NH:3][CH:2]=[CH2:1]>>CCC[CH:4]=C=[NH:3].[CH:1]#[CH:2]
broken C1–H5, C2–N3; formed C4–H5
ΔE = 109 kJ/mol

CCC[C:4]#[C:3][NH:2]C=[CH2:1]>>CCC[C:4]1=[CH:3][N:2]=C[CH2:1]1
broken N2–H5; formed C1–C4, C3–H5
ΔE = -162 kJ/mol